Easiest reactions found, calculated (electronic energies, gas phase; products apart; ±0.7 kcal/mol)

Reactant: CN(C)[C@]1(O)C=CP[C@H]1O
Product: C[NH+](C)[C@]1(O)C=C[P-][C@H]1O
Barrier: 28.1 kcal/mol
Reaction energy: 22.7 kcal/mol

Reactant: CN(C)[C@]1(O)C=CP[C@H]1O
Product: CNC.O=C1C=CPC1O
Barrier: 30.7 kcal/mol
Reaction energy: 6.3 kcal/mol

Reactant: CN(C)[C@]1(O)C=CP[C@H]1O
Product: CN(C)C1=CC=PC1O.O
Barrier: 41.5 kcal/mol
Reaction energy: 3.8 kcal/mol

Reactant: CN(C)[C@]1(O)C=CP[C@H]1O
Product: CN(C)C1(O)C=CP=C1.O
Barrier: 48.0 kcal/mol
Reaction energy: 9.8 kcal/mol

Reactant: CN(C)[C@]1(O)C=CP[C@H]1O
Product: C[NH+](C)[C@]1(O)[C-]=CP[C@H]1O
Barrier: 65.5 kcal/mol
Reaction energy: 53.9 kcal/mol

Reactant: CN(C)[C@]1(O)C=CP[C@H]1O
Product: CN(C)C(O)(C=O)/C=C\P
Barrier: 77.4 kcal/mol
Reaction energy: 8.5 kcal/mol